Calculated reactions, lowest barriers found (gas phase, electronic energies; products apart; closed-shell steps only; machine-learned potential, ±0.6 kcal/mol)

From CC(O)(C#CN)NO
* CC(O)(C#C[NH-])[NH2+]O, barrier 48.8 kcal/mol; reaction energy 29.8 kcal/mol
* C#CN.CC(=O)NO, barrier 57.9 kcal/mol; reaction energy 1.0 kcal/mol
* CC(=C=C=N)NO.O, barrier 64.2 kcal/mol; reaction energy 10.6 kcal/mol
* C#CN.C/C(O)=N/O, barrier 65.8 kcal/mol; reaction energy 2.1 kcal/mol
* CC1(O)C=C(N)ON1, barrier 73.2 kcal/mol; reaction energy -35.7 kcal/mol